Calculated relative energies of isomers, kJ/mol (electronic energies, gas phase; best shapes found; machine-learned potential)

CC1CO/C1=C/C(N)=O  0
CC1CO/C1=C\C(=N)O  65 ± 3
CCCOC#CC(N)=O  122 ± 3
CCCOC#CC(=N)O  169 ± 3
CC1COC1=C=C(N)O  176 ± 3

---

O=C(O)Cc1ccon1  0
OC(O)=Cc1ccon1  54 ± 3
O=C(O)/C=C1\C=CON1  86 ± 3
O=C1CC2=NOCC2O1  103 ± 3

---

C[C@@]1(F)CC[C@@H](CCl)C1  0
C=C(CCl)CC(C)(C)F  66 ± 3
C=C(CCl)C(C)(C)CF  101 ± 3

---

O=C(F)C1=CC=NC1=O  0
O=C(F)OC1=NC=C=C1  308 ± 9
O=C(F)OC1=C=CC=N1  311 ± 9

---

O=CC/C([O-])=N/COC(F)(F)F  0
O=C1CC(OC(F)(F)F)N1C[O-]  99 ± 4
[O-]/C(C[C]O)=N\COC(F)(F)F  240 ± 4

---

Fc1ccon1  0
O=CC1N=C1F  78 ± 2
FC1=C=CON1  243 ± 2

---

CC1(C)C=C/C1=N\O  0
C=CC(N=O)=C(C)C  23 ± 9
C=C(C)CC=C=NO  47 ± 9
CC1(C)CC=C1N=O  60 ± 9
CC1(C)CC2ON=C21  136 ± 9

---

Oc1ccon1  0
O=c1cco[nH]1  20 ± 2
O=CC1N=C1O  66 ± 2
O=CC=C=NO  164 ± 2
OC1=C=CON1  226 ± 2

---

C=C(C)[C@@H]1CNC[C@@]1(C)O  0
C=C(C)C(CNC)C(C)=O  7 ± 3
C=C(C)CCNCC(C)=O  9 ± 3

---

CC/C=C(/CCP)C(C)=S  0
CC[C@@H]1[C@@H]([C@@H]2CP2)[C@@]1(C)S  26 ± 3
CC[C@@H]1/C(=C\CP)[C@@]1(C)S  76 ± 3